Lowest calculated barriers found (electronic energies, gas phase; closed-shell steps only)

Reactant: O=C1NC(=O)C(C2CCC2)N1
Product: O=C1NC(O)=NC1C1CCC1
Barrier: 55.9 ± 0.8 kcal/mol
Reaction energy: 15.9 ± 0.8 kcal/mol

Reactant: O=C1NC(=O)C(C2CCC2)N1
Product: CC/C=C/C1NC(=O)NC1=O
Barrier: 79.4 ± 2.2 kcal/mol
Reaction energy: -3.6 ± 0.8 kcal/mol

Reactant: O=C1NC(=O)C(C2CCC2)N1
Product: NC(=O)C(N=C=O)C1CCC1
Barrier: 81.8 ± 0.8 kcal/mol
Reaction energy: 16.0 ± 0.8 kcal/mol

Reactant: O=C1NC(=O)C(C2CCC2)N1
Product: NC(C(=O)N=C=O)C1CCC1
Barrier: 87.8 ± 0.8 kcal/mol
Reaction energy: 27.2 ± 0.8 kcal/mol

Reactant: O=C1NC(=O)C(C2CCC2)N1
Product: NC(=O)NC(=O)C=C1CCC1
Barrier: 87.9 ± 0.8 kcal/mol
Reaction energy: 17.9 ± 0.8 kcal/mol

Reactant: O=C1NC(=O)C(C2CCC2)N1
Product: NC(=O)NC(=C=O)C1CCC1
Barrier: 90.0 ± 0.8 kcal/mol
Reaction energy: 36.9 ± 0.8 kcal/mol

Reactant: O=C1NC(=O)C(C2CCC2)N1
Product: O=CNC(=O)/N=C\C1CCC1
Barrier: 113.5 ± 0.8 kcal/mol
Reaction energy: 31.0 ± 0.8 kcal/mol